Isomers by computed energy, eV (electronic energies, gas phase; best shapes found)

| isomer | energy |
|---|---|
| C=CC/C=C\NC(C)=O | 0.00 |
| CC(=O)NC=C1CCC1 | 0.21 ± 0.03 |
| CC(=O)/N=C/C1CCC1 | 0.46 ± 0.03 |
| C/C(O)=N/[C@H]1[C@@H]2CC[C@@H]21 | 1.26 ± 0.03 |
| C1CC(C/N=C2\CO2)C1 | 2.19 ± 0.03 |

---

| isomer | energy |
|---|---|
| C=CC1=CC(F)(F)S1 | 0.00 |
| FC(F)=CCC=C=S | 0.30 ± 0.02 |
| FC1(F)SC2=CCC21 | 1.27 ± 0.02 |
| FC1(F)C2CC3[C-]2[S+]31 | 2.48 ± 0.02 |

---

| isomer | energy |
|---|---|
| FC(F)/C=C\Cl | 0.00 |
| C=C(Cl)C(F)F | 0.01 ± 0.02 |
| F/C=C/C(F)Cl | 0.27 ± 0.02 |
| F[C@@H]1C(Cl)[C@H]1F | 0.99 ± 0.02 |

---

| isomer | energy |
|---|---|
| C=C(C)CC(N=C=O)P(C)C | 0.00 |
| C=C(C)CC(=O)/N=C/P(C)C | 0.48 ± 0.03 |
| C=C(C)/C=C(O)/N=C/P(C)C | 0.88 ± 0.03 |
| C=C(C)C1O/C1=N/CP(C)C | 1.84 ± 0.03 |

---

| isomer | energy |
|---|---|
| CC(=O)/C=C/Cl | 0.00 |
| O=C/C=C\CCl | 0.32 ± 0.02 |
| O=CC/C=C/Cl | 0.37 ± 0.02 |
| Cl/C=C/C1CO1 | 1.28 ± 0.02 |

---

| isomer | energy |
|---|---|
| CC(=O)C1(O)CCOC1 | 0.00 |
| C=C(O)C1(O)CCOC1 | 0.64 ± 0.02 |
| C=C(O)C(=O)COCC | 0.68 ± 0.02 |
| C[C@@]1(O)O[C@@]12CCOC2 | 0.87 ± 0.02 |
| C=CC(O)(CO)C(=C)O | 0.98 ± 0.02 |

---

| isomer | energy |
|---|---|
| C=NC(=O)CS(C)(=O)=O | 0.00 |
| C=N/C(O)=C/S(C)(=O)=O | 0.30 ± 0.03 |
| C=N/C(O)=C\S(C)(=O)=O | 0.62 ± 0.03 |
| C=[NH+]C(=O)C=S(C)(=O)[O-] | 0.72 ± 0.03 |
| C=S(C)(=O)OCN=C=O | 1.69 ± 0.03 |
| C=NC(=O)OS(=C)(C)=O | 1.93 ± 0.03 |
| C=NC(=O)CS(=C)(=O)O | 1.93 ± 0.03 |
| C=NC1(O)CS(=C)(=O)O1 | 2.56 ± 0.03 |

---

| isomer | energy |
|---|---|
| CS(=O)c1ccc(CC#N)cc1 | 0.00 |
| [CH2-][S+](O)c1ccc(CC#N)cc1 | 1.29 ± 0.04 |
| C[S+](O)c1ccc([CH-]C#N)cc1 | 1.44 ± 0.04 |

---

| isomer | energy |
|---|---|
| C[C@@H]1OCC[C@H]1N=N | 0.00 |
| C=C/C(=N/N)C(C)O | 0.13 ± 0.02 |
| C=C[C@@H](N=N)[C@H](C)O | 0.51 ± 0.02 |
| C=C[C-]([NH+]=N)C(C)O | 0.88 ± 0.02 |

---

| isomer | energy |
|---|---|
| NCc1cccc(C=O)c1 | 0.00 |
| O=CC1=CC2(CC=C1)CN2 | 1.76 ± 0.03 |
| O=C[C@@H]1C=CC=C2CN[C@H]21 | 2.24 ± 0.03 |